Calculated barriers for different R in [R]C1=CCC1 with hydroxylamine (addition) (electronic energies, gas phase; relative to separate molecules; closed-shell steps only; lowest routes found; ±0.7 kcal/mol)

R = acetamido: CC(=O)NC1=CCC1.NO → CC(=O)N[C@@H]1CC[C@H]1ON

| R | barrier (kcal/mol) | reaction energy (kcal/mol) |
|---|---|---|
| methoxycarbonyl | 46.9 | -22.4 |
| difluoromethyl | 50.6 | -25.2 |
| chloro | 52.0 | -22.1 |
| 2-thienyl | 52.3 | -18.0 |
| acetamido | 54.8 | -20.0 |